Isomers, calculated energies in kcal/mol (gas phase, no zero-point energy; best shapes found; from a machine-learned potential, ±0.6 kcal/mol)

| isomer | energy |
|---|---|
| C=CN1NS[C@]1(Br)[C@@H](C)NC | 0 |
| C=C[N+](=N)[C@@]([S-])(Br)[C@@H](C)NC | 6 |
| C[C@H]1N(C)[C@@H](C)N2NS[C@]12Br | 7 |
| C=C/[N+](N[S-])=C(\Br)C(C)NC | 18 |

| isomer | energy |
|---|---|
| O=C1OCOC1F | 0 |
| O=COC(F)C=O | 9 |
| OC1=C(F)OCO1 | 39 |

| isomer | energy |
|---|---|
| C=C1C=C(CC)C(C)CC1 | 0 |
| C=C1CCC(C)/C(=C/C)C1 | 5 |
| C=C[C@]12C[C@@]1(C)CC[C@@H]2C | 14 |

| isomer | energy |
|---|---|
| CNCC(C)(O)Br | 0 |
| CNCC(O)CBr | 8 |
| C[NH2+]C[C-](O)CBr | 77 |

| isomer | energy |
|---|---|
| COC(=O)CPN | 0 |
| COC1CP(N)O1 | 6 |
| C=C(OC)OPN | 17 |
| CO/C(O)=C/PN | 22 |
| CO/C(O)=C\PN | 27 |

| isomer | energy |
|---|---|
| O=C(CCl)C1(O)CC1 | 0 |
| O=C(CCl)C1CCO1 | 8 |
| O/C(CCl)=C1/CCO1 | 14 |

| isomer | energy |
|---|---|
| CN1CCC(F)(Cl)C1 | 0 |
| CN1C[C@@H](F)[C@@]1(C)Cl | 14 |
| C=CC(F)(Cl)CNC | 14 |
| C[C@H]1N(C)C[C@@]1(F)Cl | 16 |

| isomer | energy |
|---|---|
| COC(=O)C(CN)OC | 0 |
| COC(C=O)CNCO | 18 |
| CONCC(C=O)OC | 58 |

| isomer | energy |
|---|---|
| C=NC(=S)C(=O)Br | 0 |
| [S-]C1=NC[O+]=C1Br | 22 |
| S=C1N2COC12Br | 53 |

| isomer | energy |
|---|---|
| C=CC1=C(N)CC=C1 | 0 |
| C=CC1=CC=CC1N | 7 |
| C=CC1=CC(N)C=C1 | 8 |
| C=CC1=CC[C@H]2N[C@@H]12 | 19 |
| N[C@H]1C2=CC[C@@H]1C=C2 | 65 |